Calculated barriers (electronic energies, gas phase; relative to separate molecules; machine-learned potential)

CCS[NH:3]S.NSC1=[CH:1][C:2]1=O>>CCS[N:3](S)[C:2](=O)C(SN)=[CH2:1]
broken C1–C2, N3–H4; formed C1–H4, C2–N3
barrier 1.24 ± 0.03 eV

CCSN[SH:3].NSC1=[CH:1][C:2]1=O>>CCSN[S:3][C:2](=O)C(SN)=[CH2:1]
broken C1–C2, S3–H4; formed C1–H4, C2–S3
barrier 1.37 ± 0.04 eV

CCS[NH:3]S.NSC1=C[C:1]1=[O:2]>>CCS[N:3](S)[C:1]1([OH:2])C=C1SN
broken N3–H4; formed C1–N3, O2–H4
barrier 1.89 ± 0.03 eV

---

F[C@@:3]1([CH2:4][Br:5])[C@H](Cl)[C@H:2]1[NH2:1]>>F[C:3](C(Cl)[CH:2]=[NH:1])=[CH2:4].[BrH:5]
broken N1–H6, C2–C3, C4–Br5; formed Br5–H6
barrier 1.19 ± 0.03 eV

N[C@@H:1]1[C@@H:2]([Cl:3])[C@@:4]1(F)CBr>>N[CH:1](/[CH:2]=[C:4](/F)CBr)[Cl:3]
broken C1–C4, C2–Cl3; formed C1–Cl3
barrier 1.21 ± 0.03 eV

F[C@@]1(CBr)[C@@H:2]([NH2:1])[C@@H:3]1Cl>>FC(CBr)([CH:2]=[NH:1])[CH2:3]Cl
broken N1–H4, C2–C3; formed C3–H4
barrier 2.23 ± 0.02 eV

N[C@@H]1[C@@H](Cl)[C@@:1]1([F:2])[CH2:3]Br>>N[C@@H]1[C@@H](Cl)/[C:1]1=[CH:3]/Br.[FH:2]
broken C1–F2, C3–H4; formed F2–H4
barrier 3.06 ± 0.02 eV

N[C@@H]1[C@@H:1](Cl)[C@@:2]1(F)[CH2:3]Br>>NC([CH2:1]Cl)/[C:2](F)=[CH:3]/Br
broken C1–C2, C3–H4; formed C1–H4
barrier 3.25 ± 0.09 eV

N[C@@H]1[C@@H:1](Cl)[C@:2]1(CBr)[F:3]>>NC1[C:1](Cl)=[C:2]1CBr.[FH:3]
broken C1–H4, C2–F3; formed F3–H4
barrier 3.42 ± 0.02 eV